Calculated reaction energies (electronic energies, gas phase; products apart, ions in contact; machine-learned potential, ±0.6 kcal/mol)

**C[C@@H]1[C@H]2CC[C@@H]1N2**
→ C/C=C/CCC=N: reaction energy -5 kcal/mol
→ CC[C@H]1N=C[C@@H]1C: reaction energy 2 kcal/mol

* * *

**C/C=C/BN(C)C(O)[SiH3]**
→ C/C=C/[BH-](O)/[N+](C)=C\[SiH3]: reaction energy -3 kcal/mol
→ C[C@H]1CBN(C)[C@@H](O)[SiH2]1: reaction energy -21 kcal/mol
→ C[C@H]1CBN(C)[C@H](O)[SiH2]1: reaction energy -21 kcal/mol
→ C/C=C/BNC.O=C[SiH3]: reaction energy 16 kcal/mol

* * *

**CS(=O)C([O-])C[S+](C)C**
→ [CH2-][S+](C)CC(O)S(C)=O: reaction energy 7 kcal/mol
→ CC(=O)S(C)=O.CSC: reaction energy -30 kcal/mol
→ CS(=O)C(O)[CH-][S+](C)C: reaction energy 6 kcal/mol
→ C=S.C[S+](C)CC=O.[OH-]: reaction energy 33 kcal/mol
→ COC(C[S+](C)C)S[O-]: reaction energy 4 kcal/mol

* * *

**N[C@H]1CNC(=O)C[C@@H]1Br**
→ N[C@H]1CN=C(O)C[C@@H]1Br: reaction energy 10 kcal/mol
→ Br.NC1C=CC(=O)NC1: reaction energy 20 kcal/mol
→ [NH3+]C1CNC(=O)C[C-]1Br: reaction energy 64 kcal/mol
→ N[C@H]1C[NH2+]C([O-])=C[C@@H]1Br: reaction energy 40 kcal/mol
→ N[C-]1C[NH2+]C(=O)CC1Br: reaction energy 86 kcal/mol
→ C=C(N)C(Br)CC(=N)O: reaction energy 21 kcal/mol
→ C[C@H](Br)[C@@H](N)CN=C=O: reaction energy 11 kcal/mol
→ N=CCNC(=O)CCBr: reaction energy 14 kcal/mol